Loss of formic acid, calculated barrier and reaction energy (electronic energies, gas phase; products apart; closed-shell steps only; from a machine-learned potential, ±0.5 kcal/mol)

barrier, reaction energy in kcal/mol
CC(COC1CC1)OC=O>>C/C=C/OC1CC1.O=CO  68.3  13.7
CC(COC1CC1)OC=O>>C=CCOC1CC1.O=CO  54.2  19.5
CC(COC1CC1)OC=O>>C/C=C\OC1CC1.O=CO  53.3  14.5
C=NC(=C=C(C)OC)C(O)O>>C=NC#CC(C)OC.O=CO  48.8  10.7
CNCNCOCO>>CNCNC.O=CO  62.1  -5.6
C=NC(=C=C(C)OC)C(O)O>>CN=C=C=C(C)OC.O=CO  59.6  1.6